Loss of methylamine: 6 computed examples (gas phase, electronic energies; closed-shell steps only; from a machine-learned potential, ±3 kJ/mol)

barrier in kJ/mol
C/C(CC(O)CN)=N\O → C/C(CC=O)=N\O.CN: 386
CN[C@]1(O)OC[C@@H]1Cl → CN.O=C1OCC1Cl: 144
CC(N)=C=CC(C)(O)CN → CC(=O)C=C=C(C)N.CN: 384
C=C(C)C(O)CN → C=C(C)C=O.CN: 405
CCC1(NC)CC1 → CC=C1CC1.CN: 316
CCCC(=S)C(O)CN → CCCC(=S)C=O.CN: 409